Computed reactions and their energies (electronic energies, gas phase; reactants and products apart; closed-shell steps only; machine-learned potential, ±0.03 eV)

reaction, reaction energy (eV)
CS/N=C1\N=CCC=C1C >> C#N.C=CC(C)=C=NSC  1.99
CS/N=C1\N=CCC=C1C >> CSNc1ncccc1C  -0.85
CS/N=C1\N=CCC=C1C >> CS/N=C1\N[C]CC=C1C  1.56
N#CC1=CCN1.O[C@@H]1[C@H](S)[C@H]1Cl >> N#C[C@@]1(S[C@H]2[C@@H](O)[C@@H]2Cl)CCN1  -1.10
N#CC1=CCN1.O[C@@H]1[C@H](S)[C@H]1Cl >> N#C[C@@]1(O[C@@H]2[C@H](S)[C@H]2Cl)CCN1  -1.00
N#CC1=CCN1.O[C@@H]1[C@H](S)[C@H]1Cl >> N#C[C@H]1NC[C@@H]1S[C@H]1[C@@H](O)[C@@H]1Cl  -1.13
N#CC1=CCN1.O[C@@H]1[C@H](S)[C@H]1Cl >> N=C=C1NC[C@H]1O[C@@H]1[C@H](S)[C@H]1Cl  0.44
CSC(N)C(=O)CN1C=CC1 >> C=C/C=N/CC(=O)C(N)SC  -0.94
CSC(N)C(=O)CN1C=CC1 >> C=C/C=N\CC(=O)C(N)SC  -0.65
CSC(N)C(=O)CN1C=CC1 >> CS[C@@H](N)[C@@H]1CN2C=C[C@H]2O1  0.02
CSC(N)C(=O)CN1C=CC1 >> C=C(O[C@@H]1C=NC1)[C@@H](N)SC  0.39
C=C[C@@](C)(F)[C@H](N)C=S >> C/C(F)=C\CS/C=C\N  -0.26
C=C[C@@](C)(F)[C@H](N)C=S >> C/C=C(\C)F.N=CC=S  0.76
C=C[C@@](C)(F)[C@H](N)C=S >> C=CC(=C)C(N)C=S.F  0.59
C=C[C@@](C)(F)[C@H](N)C=S >> C=CC(C)(F)/C(N)=C\S  -0.06
C=C1CC(C)(C)C(C)(N)O1 >> CC(=N)C(C)(C)CC(C)=O  -0.02
C=C1CC(C)(C)C(C)(N)O1 >> C=C(O)CC(C)(C)C(C)=N  0.36
C=C1CC(C)(C)C(C)(N)O1 >> C=C(N)C(C)(C)CC(C)=O  0.23
C=C1CC(C)(C)C(C)(N)O1 >> C=C(N)CC(C)(C)C(C)=O  0.18
C=C1CC(C)(C)C(C)(N)O1 >> C=C=CC(C)(C)C(C)(N)O  1.26
C=C1CC(C)(C)C(C)(N)O1 >> C=C(CC(C)C)OC(C)=N  0.54
C/C=C(Br)/C(C)=N\N >> CC/C(Br)=C(/C)N=N  0.17